Calculated reactions, lowest barriers found (gas phase, no zero-point energy; reactants and products apart; closed-shell steps only; from a machine-learned potential, ±3 kJ/mol)

Start: C#CC1=C=CNSP1O

| product | barrier (kJ/mol) | reaction energy (kJ/mol) |
|---|---|---|
| C#CC#CC=N.OP=S | 50 | -22 |
| C#CC1=P(O)=C1/C=[NH+]\[S-] | 95 | +22 |
| C#CC(/C=C\N[S-])=P#[O+] | 154 | -32 |
| C=C1C2=C1P(O)SN=C2 | 232 | -38 |

Start: C1CC2NN2O1.C=COOC#N

| product | barrier (kJ/mol) | reaction energy (kJ/mol) |
|---|---|---|
| C[C@H](OOC#N)N1[C@@H]2CCON21 | 208 | -140 |

Start: CC(O)(S)S.FC1NOC1=S

| product | barrier (kJ/mol) | reaction energy (kJ/mol) |
|---|---|---|
| C[C@](O)(S)SC(=S)[C@H](F)NO | 156 | -111 |

Start: C/C(F)=C(/C)C(C)CN

| product | barrier (kJ/mol) | reaction energy (kJ/mol) |
|---|---|---|
| C/C=C(\C)C(C)F.C=N | 227 | +101 |
| C[C@H]1CN[C@@](C)(F)[C@@H]1C | 329 | -83 |
| C=N.CC/C(C)=C(\C)F | 435 | +96 |